Isomers, calculated energies in kcal/mol (gas phase, electronic energies; best shapes found; machine-learned potential, ±0.8 kcal/mol)

O/N=C(/Cl)Cc1ccncc1 < [O-]/[NH+]=C(/Cl)Cc1ccncc1 < O=NC(Cl)Cc1ccncc1 < O=N[C@]1(Cl)C[C@@]12C=CN=CC2
0, 11, 17, 53